Calculated start, saddle point and product (electronic energies, gas phase; machine-learned potential, ±0.6 kcal/mol)

CN(CN)C1(Br)CO1 → C=N.CNC1(Br)CO1

Start (Å)
C 1.245 0.006 -1.112
N 0.246 -0.113 -0.059
C -1.098 -0.444 -0.548
N -1.230 -1.782 -1.056
C 0.254 0.966 0.821
Br -0.331 2.704 0.046
C 0.057 0.822 2.254
O 1.348 1.110 1.653
H 1.327 -0.946 -1.630
H 0.986 0.791 -1.831
H 2.206 0.237 -0.661
H -1.399 0.256 -1.334
H -1.776 -0.311 0.294
H -0.762 -1.896 -1.943
H -0.841 -2.452 -0.408
H -0.370 1.643 2.813
H -0.023 -0.176 2.665

Saddle point (Å), 61.8 kcal/mol above the start
C 1.266 0.229 -1.252
N 0.236 -0.019 -0.242
C -1.214 -0.469 -0.793
N -1.166 -1.816 -0.402
C 0.222 0.897 0.860
Br -0.179 2.712 0.352
C -0.146 0.420 2.182
O 1.226 0.734 1.794
H 1.237 -0.605 -1.951
H 1.066 1.161 -1.775
H 2.242 0.273 -0.776
H -1.245 -0.202 -1.852
H -1.907 0.161 -0.228
H -1.018 -2.406 -1.213
H 0.147 -1.136 0.067
H -0.579 1.118 2.883
H -0.350 -0.635 2.311

Product (Å), +16.8 kcal/mol from the start
C 1.907 0.622 -0.932
N 0.577 0.460 -0.359
C -2.056 -1.279 -1.226
N -1.236 -1.970 -0.540
C 0.381 1.106 0.861
Br 0.227 3.029 0.667
C -0.302 0.492 1.985
O 1.126 0.744 2.005
H 1.970 0.016 -1.832
H 2.056 1.664 -1.208
H 2.703 0.324 -0.245
H -2.974 -1.676 -1.655
H -1.827 -0.231 -1.398
H -1.556 -2.933 -0.452
H 0.298 -0.513 -0.279
H -0.881 1.112 2.656
H -0.574 -0.554 1.917

Bond lengths, start to saddle to product (Å; atoms in order): N2-C3 1.47, 1.61, 3.27; N4-H15 1.01, 1.55, 2.13; N2-H15 2.60, 1.16, 1.02


C=C[Si@@H]1OC[C@@H](Cl)C1=O → C=C/[Si-]=[O+]/CC(Cl)C=O

Start (Å)
C -2.050 1.284 -1.284
C -1.919 -0.035 -1.100
Si -0.282 -0.781 -0.715
O -0.222 -1.487 0.779
C 0.995 -1.199 1.473
C 1.334 0.270 1.216
Cl 2.977 0.673 1.710
C 1.060 0.523 -0.275
O 1.623 1.359 -0.940
H -3.000 1.734 -1.540
H -1.206 1.959 -1.195
H -2.797 -0.661 -1.219
H 0.173 -1.706 -1.767
H 0.846 -1.398 2.530
H 1.807 -1.832 1.106
H 0.646 0.902 1.782

Saddle point (Å), 51.6 kcal/mol above the start
C -2.198 0.697 -2.205
C -1.893 -0.255 -1.313
Si -0.717 0.108 0.046
O -0.558 -1.097 1.144
C 0.800 -1.139 1.619
C 1.477 0.222 1.440
Cl 3.235 -0.008 1.467
C 1.019 0.879 0.118
O 1.561 1.838 -0.419
H -2.857 0.502 -3.040
H -1.783 1.695 -2.135
H -2.324 -1.245 -1.406
H 0.848 -0.183 -0.679
H 0.800 -1.449 2.659
H 1.340 -1.875 1.020
H 1.239 0.915 2.246

Product (Å), +25.4 kcal/mol from the start
C -3.652 0.577 -0.981
C -2.393 0.114 -0.906
Si -1.580 0.124 0.768
O -0.125 -0.528 0.312
C 0.946 -0.721 1.215
C 2.079 0.199 0.799
Cl 3.502 -0.157 1.815
C 2.481 -0.042 -0.638
O 2.471 0.818 -1.478
H -4.211 0.618 -1.908
H -4.169 0.933 -0.096
H -1.902 -0.235 -1.809
H 2.793 -1.076 -0.862
H 0.657 -0.509 2.246
H 1.277 -1.759 1.153
H 1.820 1.247 0.934

Bond lengths, start to saddle to product (Å; atoms in order): Si3-C8 1.92, 1.90, 4.30; Si3-H13 1.47, 1.75, 4.82; C8-H13 2.83, 1.34, 1.10